Reactions found by calculation (electronic energies, gas phase; products apart; closed-shell steps only; from a machine-learned potential)

C#C[C@@H](C)[C@H]([SiH2]N)[C@@H:1]([OH:2])[F:3]>>C#C[C@@H](C)[C@H]([SiH2]N)[CH:1]=[O:2].[FH:3]
broken C1–F3, O2–H4; formed F3–H4
ΔE 12.3 ± 0.7 kcal/mol, Ea = 44.0 ± 0.7 kcal/mol

C[C@@H:2](C#[CH:1])[C@@H:3]([SiH2]N)[C@H:4](O)F>>C[CH:2]=C=[CH2:1].N[SiH2]/[CH:3]=[C:4](\O)F
broken C2–C3, C4–H5; formed C1–H5
ΔE 15.9 ± 0.7 kcal/mol, Ea = 64.5 ± 0.7 kcal/mol

C[C@@H:2](C#[CH:1])[C@H:3]([C@H](O)F)[SiH2:4]N>>C[CH:2]=C=[CH2:1].N/[SiH:4]=[CH:3]/C(O)F
broken C2–C3, Si4–H5; formed C1–H5
ΔE 39.9 ± 0.7 kcal/mol, Ea = 67.6 ± 0.7 kcal/mol

C[C@@H]([C@H]([SiH2][NH2:3])[C@@H](O)F)[C:2]#[CH:1]>>C[C@H]1[C@@H]([C@@H](O)F)[SiH2][NH:3][CH:1]=[CH:2]1
broken N3–H4; formed C1–N3, C2–H4
ΔE -26.8 ± 0.7 kcal/mol, Ea = 86.4 ± 0.7 kcal/mol

CN(C)[CH:2](C=[CH2:1])[S:3]/C=[CH:4]/CC#N>>CN(C)/[CH:2]=C/[CH2:1][CH:4](C=[S:3])CC#N
broken C2–S3; formed C1–C4
ΔE -9.6 ± 0.8 kcal/mol, Ea = 18.4 ± 0.8 kcal/mol

O=[N+:3]([O:2][CH:1]1CCCCC1)[O-:4]>>C1CC[C:1](=[O:2])CC1.O=[N:3][OH:4]
broken C1–H5, O2–N3; formed O4–H5
ΔE -20.4 ± 0.7 kcal/mol, Ea = 45.7 ± 0.8 kcal/mol

N[C@H]1CCC[C@@H:1]([O:2][N+:3](=O)[O-:4])C1>>NC1CCC[C:1](=[O:2])C1.O=[N:3][OH:4]
broken C1–H5, O2–N3; formed O4–H5
ΔE -20.8 ± 0.8 kcal/mol, Ea = 45.4 ± 0.8 kcal/mol

O=[N+:1](O[C@@H]1CCC[C@H]([NH2:3])C1)[O-:2]>>O=[N:1]O[C@@H]1CCC[C@H]([NH2+:3][O-:2])C1
broken N1–O2; formed O2–N3
ΔE 28.0 ± 0.8 kcal/mol, Ea = 78.0 ± 0.8 kcal/mol

N[C@H]1CCC[C@@H](O[N+](=[O:2])[O-:3])[CH2:1]1>>N[C@H]1CCC[C@H]2ON([OH:3])[O:2][C@H:1]12
broken C1–H4; formed C1–O2, O3–H4
ΔE 12.3 ± 0.8 kcal/mol, Ea = 78.4 ± 2.2 kcal/mol